Computed reactions, easiest found (gas phase, electronic energies; reactants and products apart; closed-shell steps only)

reaction, barrier, reaction energy (kcal/mol)
S[C@H]1CO[C@@H](Br)N1>>[S-][C@H]1CO[C@@H](Br)[NH2+]1  38 ± 1  +29 ± 1
S[C@H]1CO[C@@H](Br)N1>>BrC1N=CCO1.S  51 ± 1  +17 ± 1
S[C@H]1CO[C@@H](Br)N1>>BrSC1COCN1  62 ± 2  +7 ± 1
S[C@H]1CO[C@@H](Br)N1>>OCC(S)/N=C\Br  76 ± 1  +9 ± 1
C#CNC(=C)N.C=CSCCN>>C#CNC(N)CNCCSC=C  98 ± 1  -12 ± 1
CNN([SiH3])C(C)=O>>CN/N=C(\C)O[SiH3]  16 ± 1  +1 ± 1
CNN([SiH3])C(C)=O>>C/C(O)=N/[SiH3].C=N  60 ± 1  +10 ± 1
CNN([SiH3])C(C)=O>>CN[SiH2]NC(C)=O  64 ± 1  -51 ± 1
CNN([SiH3])C(C)=O>>C=C(O)N([SiH3])NC  72 ± 1  +25 ± 1
CNN([SiH3])C(C)=O>>C/C(O)=N\[SiH3].C=N  83 ± 1  +7 ± 1
CNN([SiH3])C(C)=O>>CC=O.CNN=[SiH2]  86 ± 1  +62 ± 1